Computed reactions, easiest found (gas phase, electronic energies; products apart; from a machine-learned potential, ±1.2 kJ/mol)

product, barrier, reaction energy (kJ/mol)

**C#CCOC(=O)O**
C=C=COC(=O)O	180	1
C#CCO.O=C=O	185	-6
C=C=CO.O=C=O	255	-18
C=C1COC(=O)O1	261	-100
O=C(O)OC1=CC1	282	94
O=C(O)/C=C1/CO1	358	19
OC12OC=C1CO2	383	254
OC1(O)C=C=CO1	420	230